Computed reactant, transition state and product (electronic energies, gas phase; ±0.6 kcal/mol)

O=C1CNC(O)(Cl)C1=O → Cl.O=C1CNC(=O)C1=O (loss of hydrogen chloride)

Start (Å)
O 1.89 -0.86 1.79
C 1.10 -0.53 0.95
C 0.59 -1.34 -0.23
N -0.05 -0.32 -1.07
C -0.62 0.66 -0.26
O -0.99 1.77 -0.95
Cl -2.12 -0.01 0.71
C 0.38 0.83 0.87
O 0.56 1.82 1.51
H 1.41 -1.82 -0.75
H -0.10 -2.09 0.14
H -0.66 -0.67 -1.79
H -1.16 2.47 -0.31

Saddle point (Å), 14.9 kcal/mol above the start
O 1.59 -1.10 1.88
C 1.00 -0.63 0.96
C 0.68 -1.34 -0.36
N -0.07 -0.33 -1.12
C -0.33 0.78 -0.47
O -1.12 1.69 -0.89
Cl -2.24 0.87 1.43
C 0.49 0.81 0.81
O 0.88 1.79 1.37
H 1.60 -1.62 -0.87
H 0.06 -2.22 -0.19
H -0.57 -0.55 -1.97
H -1.72 1.78 0.02

Product (Å), -4.9 kcal/mol from the start
O 2.27 -1.06 1.48
C 1.39 -0.76 0.73
C 1.12 -1.37 -0.64
N -0.02 -0.61 -1.12
C -0.53 0.35 -0.31
O -1.47 1.07 -0.53
Cl -3.13 3.11 1.31
C 0.33 0.33 0.96
O 0.20 1.02 1.92
H 2.00 -1.26 -1.28
H 0.90 -2.43 -0.53
H -0.45 -0.78 -2.02
H -2.38 2.31 0.63

Bond lengths, start to saddle to product (Å; atoms in order): C5–Cl7 1.91, 2.69, 4.12; O6–H13 0.96, 1.10, 1.93; Cl7–H13 2.84, 1.75, 1.29


O=C(CC=S)/N=C/F → C=CSC(F)N=C=O ([3,3] sigmatropic shift)

Start (Å)
O -1.78 0.99 0.63
C -0.81 0.41 0.22
C 0.22 1.06 -0.68
C 0.84 0.13 -1.67
S 2.42 -0.10 -1.87
N -0.56 -0.95 0.49
C -0.57 -1.28 1.70
F -0.40 -2.55 2.04
H 1.01 1.48 -0.04
H -0.27 1.89 -1.19
H 0.13 -0.41 -2.31
H -0.70 -0.64 2.56

Saddle point (Å), 23.7 kcal/mol above the start
O -2.53 0.32 0.07
C -1.38 -0.02 0.20
C -0.28 1.12 -0.38
C 0.64 0.45 -1.24
S 1.51 -0.87 -0.76
N -0.82 -1.09 0.72
C 0.52 -1.14 0.93
F 0.93 -2.37 1.30
H 0.14 1.42 0.58
H -0.84 1.91 -0.84
H 0.69 0.70 -2.29
H 0.97 -0.40 1.60

Product (Å), -4.8 kcal/mol from the start
O -2.91 -1.30 -0.12
C -1.90 -1.11 0.42
C 0.24 1.73 -0.40
C 0.71 0.79 -1.22
S 0.90 -0.93 -0.94
N -0.93 -0.84 1.10
C 0.45 -1.03 0.81
F 0.82 -2.29 1.21
H -0.13 1.53 0.59
H 0.22 2.76 -0.74
H 1.05 1.05 -2.21
H 1.03 -0.31 1.39

Bond lengths, start to saddle to product (Å; atoms in order): C2–C3 1.51, 1.69, 3.66; S5–C7 4.81, 1.98, 1.81


CC1(CO)OC1=O → CC(=O)CO.[C-]#[O+] (retro-[2+1] cycloaddition)

Start (Å)
C 1.05 0.63 -0.99
C -0.09 0.11 -0.18
C 0.22 -0.40 1.20
O -0.90 -0.91 1.87
O -1.01 -0.87 -0.94
C -1.47 0.34 -0.57
O -2.46 0.97 -0.68
H 1.83 -0.12 -1.06
H 0.73 0.91 -1.99
H 1.47 1.51 -0.50
H 1.02 -1.14 1.11
H 0.60 0.43 1.80
H -1.25 -1.63 1.34

Saddle point (Å), 24.1 kcal/mol above the start
C 1.03 0.56 -1.02
C -0.12 -0.08 -0.27
C 0.20 -0.38 1.20
O -0.91 -0.98 1.80
O -0.81 -1.06 -0.87
C -1.40 0.73 -0.34
O -2.45 1.10 -0.55
H 1.81 -0.20 -1.09
H 0.72 0.83 -2.03
H 1.42 1.43 -0.50
H 1.07 -1.04 1.18
H 0.45 0.53 1.75
H -1.25 -1.59 1.13

Product (Å), -17.1 kcal/mol from the start
C 1.26 0.26 -1.08
C 0.20 -0.50 -0.34
C 0.26 -0.50 1.16
O -0.77 -1.26 1.72
O -0.69 -1.11 -0.90
C -2.10 1.78 -0.04
O -3.21 1.83 -0.27
H 2.18 -0.34 -1.09
H 0.95 0.43 -2.11
H 1.48 1.20 -0.59
H 1.24 -0.88 1.47
H 0.20 0.54 1.50
H -1.26 -1.62 0.96

Bond lengths, start to saddle to product (Å; atoms in order): C2–C6 1.45, 1.51, 3.25; O5–C6 1.34, 1.96, 3.33